Loss of methane, calculated barrier and reaction energy (gas phase, electronic energies; products apart; closed-shell steps only)

(barrier, reaction energy; kJ/mol)
CC1(/C=N\O)C=C(CO)C1 | C.O=N/C=C1\C=C(CO)C1 | 318 ± 3 | 125 ± 9
CC1=NC[Si@@H](Cl)[C@]1(C)Cl | C.CC1=C(Cl)[SiH](Cl)C=N1 | 325 ± 3 | 108 ± 3
CCCC(C)(O)/C=C/N | C.CCCC(=O)/C=C/N | 342 ± 3 | 5 ± 3
CC(S)=C=C(C)C#N | C.CC(=S)C#CC#N | 343 ± 2 | 89 ± 2
CC=C=C(N)C(C)(CC)NC | C.C#CC(=N)C(C)(CC)NC | 360 ± 3 | 82 ± 3
CC1=NN(C)CC1(C)O | C.CC1=NN(C)CC1=O | 362 ± 3 | 34 ± 3
CC/C(=C/O)C(C)(O)CC | C.CCC(=O)/C(=C\O)CC | 369 ± 2 | -10 ± 2
C=C(C)[C@@](O)(P)[C@@H](C)N | C.C=C(C)C(O)(P)C=N | 370 ± 9 | 67 ± 3
C[C@@H]1CO[C@@](C)(N)O1 | C.CC1COC(=N)O1 | 383 ± 2 | 40 ± 2
CC1CC(P)=C1Br | C.P=C1CC=C1Br | 388 ± 2 | 91 ± 2
COCCC(O)C(C)C | C.C=CC(O)CCOC | 405 ± 8 | 103 ± 2
CCOC(C)(OC)C(C)=N | C.CCOC(C)(C#N)OC | 409 ± 9 | 37 ± 3